Computed reactions and their energies (gas phase, electronic energies; products apart; closed-shell steps only; from a machine-learned potential, ±3 kJ/mol)

Start: O=C(CCl)/C(=N\S)OCF
1. O=C(CCl)/C(=[NH+]\[S-])OCF; reaction energy +50 kJ/mol
2. OC(=C/Cl)/C(=N\S)OCF; reaction energy +52 kJ/mol
3. O=CF.OC(=C=NS)CCl; reaction energy +105 kJ/mol
4. O=CF.[O-]C(=C=[NH+]S)CCl; reaction energy +169 kJ/mol
5. O=C(Cl)C/C(=N\S)OCF; reaction energy -49 kJ/mol